Isomers by computed energy, kcal/mol (gas phase, no zero-point energy; best shapes found; machine-learned potential, ±0.7 kcal/mol)

isomer,energy
C[C@H](O/C=N/O)S[Si@H](C)O,0.0
C[C@@H]1O[C@@H](NO)O[Si@@H](C)S1,1.4
C=[SiH]O[C@H](NO)O[C@@H](C)S,67.0